Computed reactions and their energies (electronic energies, gas phase; reactants and products apart; closed-shell steps only; machine-learned potential, ±0.6 kcal/mol)

Start: CC(C)(/C=C(/N)Cl)N=N
  CC(C)=CC(N)Cl.N#N   reaction energy -55.9 kcal/mol
  CC1(C)C=C(N)N=N1.Cl   reaction energy -11.0 kcal/mol
  CC(C)(C=C=N)N=N.Cl   reaction energy 19.8 kcal/mol
  CC(C)(CC(=N)Cl)N=N   reaction energy -9.9 kcal/mol

Start: CCC=C=S.N=C1CC(Cl)C1
  CC/C=C\SNC1=CC(Cl)C1   reaction energy -11.1 kcal/mol
  CCC#CSN[C@H]1C[C@H](Cl)C1   reaction energy 1.7 kcal/mol

Start: C=C=C(COC=C)PC
  C=C(CC=O)C(=C)PC   reaction energy -28.8 kcal/mol
  C=C1/C(=P/C)COC1C   reaction energy -31.7 kcal/mol
  C=COCC#CC.C=P   reaction energy 30.3 kcal/mol
  C=C=O.C=CC(=C)PC   reaction energy -6.8 kcal/mol
  C=COCC1=C(C)P1C   reaction energy -3.1 kcal/mol
  C#CC(=C)PC.C=CO   reaction energy 16.5 kcal/mol
  C=C=C1COCCP1C   reaction energy -21.8 kcal/mol

Start: O=C(O)c1conn1
  N#N.O=C(O)C#CO   reaction energy -11.1 kcal/mol

Start: CN(F)[C@@]1(C)CC(=O)N2C[C@H]21
  C=N[C@@]1(C)CC(=O)N2C[C@H]21.F   reaction energy -30.0 kcal/mol

Start: CC1(N)NC(=O)C12CC2
  CC(N)=C1CC1.N=C=O   reaction energy 22.4 kcal/mol
  CC1([NH3+])N=C([O-])C12CC2   reaction energy 40.3 kcal/mol
  CC(N)(N=C=O)C1CC1   reaction energy -5.1 kcal/mol

Start: CC(Cl)(CCF)OCCl
  C=C(CCF)OCCl.Cl   reaction energy 20.1 kcal/mol
  C/C(=C/CF)OCCl.Cl   reaction energy 22.9 kcal/mol
  C=CC(C)(Cl)OCCl.F   reaction energy 13.3 kcal/mol
  C=C(Cl)CCF.OCCl   reaction energy 18.8 kcal/mol
  CC(=O)CCF.ClCCl   reaction energy 7.9 kcal/mol

Start: CC#CC1(F)N=CCC1=O
  C#CC.O=C1C=CN=C1F   reaction energy 24.9 kcal/mol
  C=C=C1[C@]2(F)N=CC[C@]12O   reaction energy 31.4 kcal/mol
  C/C=C1/N2C=CC(=O)C12F   reaction energy 9.8 kcal/mol
  C=C=C=C1N=CCC1=O.F   reaction energy 14.1 kcal/mol
  C=C=C1N2CCC(=O)C12F   reaction energy 26.8 kcal/mol
  O=C1C[C@@H]2CC#C[C@@]1(F)N2   reaction energy 22.8 kcal/mol
  CC#C[C@@]1(F)C(=O)[C@H]2CN21   reaction energy 34.4 kcal/mol
  CC#CC1(F)N=CC=C1O   reaction energy 6.2 kcal/mol

Start: CC[C@@H]1COCN[C@@H]1C
  C=N[C@H](C)[C@H](CC)CO   reaction energy 10.5 kcal/mol
  C=CC(CC)COCN   reaction energy 18.2 kcal/mol
  C=C(CC)C(C)NCO   reaction energy 12.9 kcal/mol
  CC[C@H](C)[C@@H](C)NC=O   reaction energy -15.9 kcal/mol
  CCC1(C)CNCOC1   reaction energy 0.0 kcal/mol

Start: CNSCOCBr
  C[N+]1([H-]Br)COCS1   reaction energy -2.0 kcal/mol
  CN.S=COCBr   reaction energy 4.4 kcal/mol
  Br.C=NSCOC   reaction energy 15.8 kcal/mol
  CNC(S)OCBr   reaction energy -10.6 kcal/mol

Start: CO[C@@]1(F)CN[SiH2][C@@]1(C)F
  CO[C@@]1(F)CN[Si@@H](F)[C@H]1C   reaction energy -60.6 kcal/mol
  COC1=CN[SiH2]C1(C)F.F   reaction energy 16.3 kcal/mol
  C=C1[SiH2]NCC1(F)OC.F   reaction energy 11.8 kcal/mol
  CC1(F)[SiH2]NCC1=O.CF   reaction energy 13.0 kcal/mol
  COC1(F)CN[SiH]=C1C.F   reaction energy 32.2 kcal/mol
  CC1(F)[SiH2]NC=C1F.CO   reaction energy 24.1 kcal/mol

Start: CNCC(C)(C)/N=C(/C)N
  CC(=N)N=C(C)C.CNC   reaction energy 19.6 kcal/mol
  C=C([NH3+])[N-]C(C)(C)CNC   reaction energy 50.1 kcal/mol